Calculated relative energies of isomers, kcal/mol (electronic energies, gas phase; best shapes found; ±0.6 kcal/mol)

| isomer | energy |
|---|---|
| COC(F)CCC#N | 0.0 |
| CCC(F)(C#N)OC | 5.2 |
| COC1(F)CCC1=N | 23.7 |